Calculated start, saddle point and product (gas phase, no zero-point energy; ±0.7 kcal/mol)

C[C@H]1C(=O)O[C@]1(Cl)C(=S)Cl → C/C=C(\Cl)C(=S)Cl.O=C=O (retro-[2+2] cycloaddition)

Start (Å)
C 0.60 -0.48 1.71
C 0.44 0.25 0.39
C 1.50 0.02 -0.67
O 2.67 0.10 -0.79
O 0.58 -0.38 -1.64
C -0.51 -0.28 -0.70
Cl -1.21 -1.88 -0.38
C -1.62 0.61 -1.20
S -2.32 1.76 -0.32
Cl -2.07 0.24 -2.82
H -0.30 -0.37 2.31
H 1.44 -0.04 2.25
H 0.80 -1.53 1.56
H 0.27 1.32 0.55

Saddle point (Å), 41.3 kcal/mol above the start
C 0.65 -0.66 1.66
C 0.22 0.18 0.49
C 1.39 0.18 -0.75
O 2.52 0.28 -0.37
O 0.83 0.07 -1.87
C -0.78 -0.27 -0.42
Cl -1.15 -1.91 -0.52
C -1.62 0.66 -1.22
S -1.99 2.13 -0.67
Cl -2.22 0.03 -2.69
H -0.10 -0.67 2.45
H 1.57 -0.24 2.06
H 0.86 -1.69 1.37
H 0.10 1.23 0.71

Product (Å), -18.5 kcal/mol from the start
C 0.31 -0.77 1.88
C -0.43 0.07 0.90
C 2.16 0.46 -1.39
O 2.65 0.28 -0.35
O 1.68 0.63 -2.43
C -0.82 -0.30 -0.33
Cl -0.46 -1.88 -0.95
C -1.56 0.62 -1.21
S -1.37 2.22 -1.23
Cl -2.71 -0.16 -2.25
H -0.11 -0.64 2.88
H 1.35 -0.44 1.92
H 0.30 -1.82 1.61
H -0.69 1.08 1.19

Bond lengths, start to saddle to product (Å; atoms in order): C2–C3 1.52, 1.71, 3.49; O5–C6 1.44, 2.20, 3.40


CC(O)OC/N=N/CN → C=NNCN.CC(=O)O (loss of acetic acid)

Start (Å)
C -2.34 -2.19 -1.10
C -1.26 -1.24 -0.66
O -0.06 -1.96 -0.60
O -1.61 -0.72 0.61
C -1.05 0.52 0.87
N 0.42 0.45 0.92
N 0.95 1.57 0.88
C 2.42 1.51 0.90
N 2.99 1.97 -0.33
H -3.29 -1.66 -1.21
H -2.07 -2.63 -2.06
H -2.45 -2.98 -0.36
H -1.17 -0.40 -1.35
H 0.56 -1.43 -0.08
H -1.33 1.27 0.12
H -1.40 0.83 1.85
H 2.75 2.16 1.71
H 2.74 0.48 1.10
H 2.71 1.37 -1.10
H 2.69 2.91 -0.55

Saddle point (Å), 43.4 kcal/mol above the start
C -1.48 -1.15 -1.35
C -0.70 -1.03 -0.07
O 0.39 -1.88 -0.03
O -1.36 -0.91 1.05
C -1.06 0.52 1.91
N 0.26 0.75 1.71
N 0.39 1.12 0.44
C 1.81 1.07 0.02
N 1.97 1.08 -1.40
H -2.17 -0.31 -1.44
H -0.81 -1.16 -2.21
H -2.05 -2.08 -1.35
H -0.16 0.20 -0.20
H 0.62 -1.97 0.91
H -1.78 1.17 1.41
H -1.33 0.20 2.91
H 2.27 1.95 0.46
H 2.28 0.18 0.44
H 1.65 0.21 -1.81
H 1.48 1.85 -1.83

Product (Å), -15.3 kcal/mol from the start
C -1.61 -2.36 -2.09
C -0.62 -1.73 -1.17
O 0.55 -2.39 -1.15
O -0.81 -0.72 -0.53
C -0.98 1.53 2.80
N 0.22 1.65 2.38
N 0.39 1.68 1.01
C 1.67 1.13 0.60
N 1.91 1.32 -0.82
H -2.62 -2.07 -1.82
H -1.40 -2.00 -3.10
H -1.50 -3.44 -2.09
H -0.37 1.22 0.52
H 1.13 -1.91 -0.55
H -1.83 1.41 2.12
H -1.15 1.59 3.86
H 2.45 1.62 1.18
H 1.73 0.05 0.81
H 1.14 0.91 -1.34
H 1.89 2.31 -1.02

Changing bonds at start, saddle and product (Å; atoms numbered as listed): C2–H13 1.10, 1.35, 3.40; O4–C5 1.39, 1.70, 4.02; N7–H13 3.65, 1.24, 1.02


C=C=C(CC)CC(F)NC → C=C=C(CC)C/C=N\C.F (loss of hydrogen fluoride)

Start (Å)
C -0.56 -3.15 -0.90
C -0.60 -1.88 -0.57
C -0.64 -0.62 -0.23
C -1.73 0.32 -0.70
C -2.78 -0.35 -1.58
C 0.42 -0.06 0.69
C 1.44 0.81 -0.02
F 0.78 2.01 -0.40
N 2.59 1.08 0.76
C 2.35 1.74 2.04
H -1.07 -3.89 -0.31
H -0.02 -3.48 -1.78
H -1.26 1.15 -1.23
H -2.20 0.75 0.18
H -3.54 0.38 -1.87
H -2.33 -0.75 -2.48
H -3.27 -1.16 -1.06
H 0.97 -0.88 1.16
H -0.05 0.53 1.48
H 1.76 0.36 -0.96
H 3.25 1.60 0.21
H 1.74 2.65 1.96
H 3.31 2.01 2.47
H 1.87 1.06 2.73

Saddle point (Å), 38.9 kcal/mol above the start
C -0.60 -3.22 -0.81
C -0.65 -1.97 -0.44
C -0.67 -0.70 -0.09
C -1.64 0.31 -0.65
C -2.66 -0.26 -1.61
C 0.37 -0.18 0.86
C 1.46 0.51 0.11
F 1.27 2.33 -1.22
N 2.34 1.27 0.66
C 2.33 1.71 2.04
H -1.16 -3.99 -0.28
H 0.00 -3.53 -1.65
H -1.05 1.11 -1.12
H -2.15 0.78 0.20
H -3.33 0.52 -1.96
H -2.17 -0.70 -2.48
H -3.25 -1.04 -1.14
H 0.80 -0.99 1.45
H -0.08 0.53 1.56
H 1.57 0.35 -0.95
H 2.70 1.91 -0.07
H 1.66 2.56 2.15
H 3.33 2.01 2.32
H 2.00 0.90 2.69

Product (Å), +2.2 kcal/mol from the start
C -0.74 -3.37 -0.63
C -0.72 -2.09 -0.34
C -0.70 -0.82 -0.05
C -1.71 0.17 -0.59
C -2.71 -0.43 -1.56
C 0.37 -0.25 0.85
C 1.31 0.65 0.07
F 3.45 2.88 -1.24
N 2.06 1.57 0.52
C 2.10 1.86 1.94
H -1.29 -4.07 -0.02
H -0.20 -3.76 -1.48
H -1.17 0.99 -1.06
H -2.23 0.61 0.27
H -3.41 0.34 -1.91
H -2.21 -0.85 -2.42
H -3.29 -1.22 -1.09
H 0.95 -1.06 1.30
H -0.09 0.32 1.66
H 1.35 0.48 -1.01
H 2.96 2.42 -0.57
H 1.45 2.71 2.15
H 3.11 2.14 2.21
H 1.78 1.02 2.57

Bond lengths, start to saddle to product (Å; atoms in order): C7–F8 1.42, 2.27, 3.37; N9–H21 1.01, 1.03, 1.65; F8–H21 2.58, 1.88, 0.95